Computed reactions and their energies (electronic energies, gas phase; products apart; machine-learned potential, ±0.4 kcal/mol)

O=NC1CC1=O

| product | reaction energy (kcal/mol) | kind |
|---|---|---|
| O=C1CC=NO1 | -64.8 | [1,3] shift of a group |
| O=C=C/C=N\O | -42.1 |  |
| C=CN=O.[C-]#[O+] | -20.8 | retro-[2+1] cycloaddition |
| O=NOC1=CC1 | +30.4 | [1,3] shift of a group |